Dissociation: 4 computed examples (gas phase, no zero-point energy; products in contact; closed-shell steps only; from a machine-learned potential)

(reaction energy; kJ/mol)
- CCN(OSC)C(=N)O → CC/N=C(/[NH-])O.C[S+]=O: 64 ± 9
- CSN(O)[C@H]1CO[C@@H](O)C1=S → C/[S+]=N/O.OC1OCC=C1[S-]: 162 ± 9
- CS[C@H]1[C@H](O)[C@H](C)CN1C → C[C@@H]1C[N+](C)=C[C@@H]1O.C[S-]: 165 ± 3
- C[C@H]1OCBS[C@@]1(CCl)ON → CC1OCB[S+]=C1CCl.N[O-]: 222 ± 9